Loss of hydrogen chloride, calculated barrier (electronic energies, gas phase; closed-shell steps only; ±0.6 kcal/mol)

(barrier; kcal/mol)
C[C@H](Br)C[C@H](O)Cl | CC(Br)/C=C/O.Cl | 45.7
CNC(C)(Cl)C(=N)N | C=C(NC)C(=N)N.Cl | 22.6
C=NN1CC1(N)Cl | C=NN1CC1=N.Cl | 33.9
C[C@H]1[C@H](O)C[C@]1(N)Cl | C[C@@H]1C(N)=C[C@H]1O.Cl | 32.9
C=CC(N)(Cl)CCCC | C=C=C(N)CCCC.Cl | 72.7
CC/C(C)=C/C(=C=N)C(=O)Cl | CC/C(C)=C/C(=C=O)C#N.Cl | 36.8